Isomers by computed energy, kcal/mol (gas phase, electronic energies; best shapes found; ±0.7 kcal/mol)

CC1=NCCP(C)C1O  0.0
CC1=C(O)P(C)CCN1  1.1
C=N/C(C)=C(/O)P(C)C  14.8
CC/N=C(C)\C(O)=P\C  18.6
CC1=NCC1(O)P(C)C  19.0

C/C(O)=C(\F)C(=O)C(C)(C)N  0.0
CC(=O)/C(F)=C(\O)C(C)(C)N  1.2
C=C(O)/C(F)=C(\O)C(C)(C)N  16.3
C/C(O)=C(\F)[C@@]1(O)C[C@]1(C)N  25.5
C/C(O)=C(/F)[C@@]1(O)C[C@@]1(C)N  29.2